Lowest calculated barriers found (gas phase, electronic energies; products apart; closed-shell steps only; machine-learned potential, ±0.03 eV)

reaction, barrier, reaction energy (eV)
S[C@@H]1[C@@H](Cl)N2CN12 -> S=CC(Cl)N1CN1 | 1.53 | -0.18
C=CC1=C([SiH3])CC(=C)C1 -> C=C1CC(=[SiH2])/C(=C\C)C1 | 1.55 | 0.93
C=CC1=C([SiH3])CC(=C)C1 -> C=C1CC2=CC[SiH2]C2C1 | 2.77 | -0.69
C=CC1=C([SiH3])CC(=C)C1 -> C=C=C1C[C@@]2(C)C[C@@]12[SiH3] | 3.88 | 1.79
CC1=C(F)CCC1(C)O -> CC1=C(C)C(F)=CC1.O | 2.66 | 0.51
CC1=C(F)CCC1(C)O -> CC1=CCC(F)=C1C.O | 2.72 | 0.54
CC1=C(F)CCC1(C)O -> C[C@@]12CC[C@@H](F)[C@]1(C)O2 | 3.23 | 0.29
CC1=C(F)CCC1(C)O -> C/C=C(\F)CCC(C)=O | 3.55 | 0.20
CC1=C(F)CCC1(C)O -> CC/C(F)=C(/C)C(C)=O | 3.65 | 0.15
C=C(F)C(N)=C(C)C -> C=C(C)/C(N)=C(\C)F | 1.65 | -0.08